Isomers, calculated energies in kJ/mol (gas phase, no zero-point energy; best shapes found; ±2 kJ/mol)

isomer,energy
CCC(C)(C)C(=S)Cl,0
CC[C@@]1(C)S[C@@]1(C)Cl,1
CC[C@@]1(C)C[C@]1(S)Cl,58

isomer,energy
C=C(C=O)NC(C)=O,0
CC1NC(=C=O)CO1,149
C/C=N/C(=C=O)CO,155
C=COCC(=N)C=O,166
C=CNC(=C=O)CO,192

isomer,energy
BrC1CCSC1,0
C=CCCSBr,80
C=CCSCBr,84
C=CC[S+]([CH2-])Br,198

isomer,energy
CC1=C(Cl)CC(C)(C)C1=O,0
CC#CCC(C)(C)C(=O)Cl,132
C=C=C(C)OC(Cl)=C(C)C,256
CC1=C=CC(C)(C)C(Cl)O1,277
CC1=C2CC(C)(C)C2(Cl)O1,315
CC1=C=CC(C)(C)C1(O)Cl,330